Calculated reaction energies (gas phase, electronic energies; reactants and products apart; closed-shell steps only; machine-learned potential)

Start: CC(=O)CC(=O)OC(C)=O.[SiH4]
- CC(=O)CC(=O)O[SiH3].CC=O: energy change -22.9 ± 0.8 kcal/mol
- CC(=O)CC(O[SiH3])OC(C)=O: energy change -37.8 ± 0.8 kcal/mol  (addition)

Start: C#CCCC(=O)OC(C)=O.CS
- C#CCCC(=O)OC(C)(O)SC: energy change -8.6 ± 0.8 kcal/mol  (addition)
- C=C(CCC(=O)OC(C)=O)SC: energy change -37.5 ± 0.8 kcal/mol  (addition)

Start: CC1(C)C=C2N=[PH]21
- CC1(C)CC#[N+][P-]1: energy change -5.2 ± 2.1 kcal/mol
- C#CN=[PH]=C(C)C: energy change +4.3 ± 0.5 kcal/mol

Start: C/C=C(\C#CO)CCl
- C=CC(=C=CO)CCl: energy change -5.0 ± 0.6 kcal/mol  ([1,5] hydrogen shift)
- C=CC(=C)C#CO.Cl: energy change +17.9 ± 0.6 kcal/mol  (loss of hydrogen chloride)
- C/C=C(\C=C=O)CCl: energy change -29.5 ± 0.6 kcal/mol

Start: C=P.CC(=O)OC(=O)Cc1ccco1
- CPO/C(=C/c1ccco1)OC(C)=O: energy change -18.9 ± 1.0 kcal/mol  (addition)
- C=C(OCP)OC(=O)Cc1ccco1: energy change +9.2 ± 1.0 kcal/mol  (addition)
- C=PC(C)(O)OC(=O)Cc1ccco1: energy change -6.5 ± 1.0 kcal/mol  (addition)
- C=POC(Cc1ccco1)OC(C)=O: energy change -22.8 ± 1.0 kcal/mol  (addition)
- CPOC1(C)OC(=O)Cc2occc21: energy change -34.4 ± 1.0 kcal/mol

Start: ClC1(C#CBr)CN1
- BrC#CC1=NC1.Cl: energy change +19.5 ± 0.5 kcal/mol  (loss of hydrogen chloride)
- Cl/C([C]Br)=C1\CN1: energy change +35.1 ± 0.5 kcal/mol  ([1,2] shift of a group)
- N=C(C#CBr)CCl: energy change -20.8 ± 0.5 kcal/mol
- ClC(Br)=C=C1CN1: energy change +4.2 ± 0.5 kcal/mol  ([1,3] shift of a group)
- ClC12[C-]=C(Br)[NH+]1C2: energy change +55.0 ± 0.5 kcal/mol  (ring closure (ring of 4))
- ClC12CN1/C2=C/Br: energy change +3.8 ± 0.5 kcal/mol

Start: BC.FCc1ccccc1
- CBC1C=C(CF)C=CC1: energy change +0.3 ± 0.7 kcal/mol  (addition)
- CBC1C=CCC(CF)=C1: energy change -1.1 ± 0.7 kcal/mol  (addition)
- CBC1(CF)C=CCC=C1: energy change -0.1 ± 0.7 kcal/mol  (addition)
- BCC1C=CCC=C1CF: energy change +11.9 ± 0.7 kcal/mol  (addition)
- BC[C@@H]1C=C[C@@H](CF)C=C1: energy change +13.3 ± 0.7 kcal/mol  (addition)

Start: C=CO.CC(=O)OC(=O)CC1CO1
- CC(=O)O[C@](O)(CC=O)C[C@H]1CO1: energy change -19.8 ± 0.5 kcal/mol  (addition)

Start: CC(=O)OC(=O)CCl.FB(F)F
- CC(=O)OB(F)F.O=C(F)CCl: energy change +7.6 ± 0.8 kcal/mol
- CC(=O)OC(F)(CCl)OB(F)F: energy change +1.5 ± 0.8 kcal/mol
- CC(=[OH+])O/C(=C/Cl)O[B-](F)(F)F: energy change +24.1 ± 0.8 kcal/mol  (addition)

Start: C=CCC(=O)OC(C)=O.CNC
- C=CCC(O)(OC(C)=O)N(C)C: energy change -12.3 ± 0.8 kcal/mol  (addition)
- C=CCC(=O)OC(C)(O)N(C)C: energy change -12.7 ± 0.8 kcal/mol  (addition)

Start: CF.FB(F)F
- F.FCB(F)F: energy change +34.5 ± 0.4 kcal/mol
- FBF.FCF: energy change +44.9 ± 0.4 kcal/mol

Start: CC(=O)OC(=O)CO.S
- CC(=O)O.O=C(S)CO: energy change -5.5 ± 0.6 kcal/mol
- CC(=O)OC(O)(S)CO: energy change -5.4 ± 0.6 kcal/mol  (addition)